Computed reactions and barriers (gas phase, no zero-point energy; closed-shell steps only; machine-learned potential)

reactant: C(/[CH:2]=[CH2:1])=[N:3]/[Cl:4]
product: C1=[N:3][CH:2]1[CH2:1][Cl:4]
bonds: broken N3–Cl4; formed C1–Cl4, C2–N3
reaction energy: 5 ± 1 kcal/mol
barrier: 56 ± 2 kcal/mol

reactant: C=C/[CH:1]=[N:2]\[Cl:3]
product: C=C[C:1](=[NH:2])[Cl:3]
bonds: broken C1–H4, N2–Cl3; formed C1–Cl3, N2–H4
reaction energy: -26 ± 1 kcal/mol
barrier: 66 ± 1 kcal/mol

reactant: Cl/[N:2]=C\C=[CH2:1]
product: Cl[N:2]1C=C[CH2:1]1
bonds: formed C1–N2
reaction energy: 23 ± 1 kcal/mol
barrier: 66 ± 1 kcal/mol